Calculated reaction energies (gas phase, electronic energies; products apart; ±1.8 kJ/mol)

From C=CO/N=C/S

| product | reaction energy (kJ/mol) | kind |
|---|---|---|
| CC=O.N#CS | -147 | loss of acetaldehyde |